Computed reactions and their energies (gas phase, no zero-point energy; products apart; closed-shell steps only; ±0.7 kcal/mol)

reaction, reaction energy (kcal/mol)
C=C(C)[C@]1(ON)[SiH2][C@H]1C>>C=C(C)C(=O)C(C)[SiH2]N  -94.8
C=C(C)[C@]1(ON)[SiH2][C@H]1C>>CC(C)=C1O[NH2+][SiH-]C1C  -18.4
C=C(C)[C@]1(ON)[SiH2][C@H]1C>>C=C(C)/C(=C/C)[SiH2]ON  -49.5
C=C(C)[C@]1(ON)[SiH2][C@H]1C>>CC(C)=C1[SiH2]C1C.N=O  25.7
CC/C(F)=C(/O)COC>>C=C(O)C(F)CC.C=O  7.7
CC/C(F)=C(/O)COC>>C=C(O)/C(F)=C\C.CO  14.7
CC/C(F)=C(/O)COC>>CC=C=C(O)COC.F  28.2
C=C([C@H](C)N)[C@](C)(O)CC>>C=CC(C)(O)CC.CC=N  19.0
C=C([C@H](C)N)[C@](C)(O)CC>>C=C(C(C)=O)C(C)N.CC  8.0
C#C[C@H](C=C)O[C@@H](C)NC>>C#C/C=C/C.CNC(C)=O  -21.8
C#C[C@H](C=C)O[C@@H](C)NC>>C=C=CC=C.CNC(C)=O  -21.8
C#C[C@H](C=C)O[C@@H](C)NC>>C#C.C=C=COC(C)NC  36.8
C#C[C@H](C=C)O[C@@H](C)NC>>C=C[C@@H]1O[C@H](NC)CC1=C  -33.8